Easiest reactions found, calculated (electronic energies, gas phase; reactants and products apart; closed-shell steps only; from a machine-learned potential, ±0.03 eV)

reaction, barrier, reaction energy (eV)
Cn1cc[nH]c1=O.N=C1CCNO1 -> Cn1ccnc1O.N=C1CCNO1 | 0.95 | 0.41
C/C=N/C=N/C.ClCC1=NNO1 -> C/C=N/C(NC)N1NO/C1=C\Cl | 1.13 | 0.09
C/C=N/C=N/C.ClCC1=NNO1 -> C/N=C/NC(C)N1NO/C1=C\Cl | 1.23 | -0.37
C/C=N/C=N/C.ClCC1=NNO1 -> C=N[C@@H](/N=C/C)[C@]1(CCl)NNO1 | 1.72 | -0.29
N=C[C@@](O)(NS)[C@](O)(Br)CN -> Br.N=CC(O)(NS)C(=O)CN | 1.45 | 0.53
N=C[C@@](O)(NS)[C@](O)(Br)CN -> N/C=C(/O)NS.NCC(=O)Br | 2.10 | 0.56
N=C[C@@](O)(NS)[C@](O)(Br)CN -> N=C/C(=N/S)C(O)(Br)CN.O | 2.45 | 0.47
N=C[C@@](O)(NS)[C@](O)(Br)CN -> N=C/C(=N\S)C(O)(Br)CN.O | 2.67 | 0.43
N=C[C@@](O)(NS)[C@](O)(Br)CN -> NC[C@@](O)(Br)[C@@]1(O)[C@@H](N)N1S | 3.18 | 0.55
CC(=O)CC#CCN -> C/C([O-])=C\C#CC[NH3+] | 2.40 | 1.97
CC(=O)CC#CCN -> Cc1ccc(CN)o1 | 2.54 | -1.35
CC(=O)CC#CCN -> CC1C=C=C(CN)O1 | 2.80 | 1.55
CC(=O)CC#CCN -> C/C(O)=C/C#CCN | 2.94 | 0.09
CC(=O)CC#CCN -> C#CCC(C)=O.C=N | 3.05 | 1.06
CC(=O)CC#CCN -> CC(=O)C/C=C1\CN1 | 4.11 | 0.35